Calculated reaction path (electronic energies, gas phase; from a machine-learned potential, ±0.6 kcal/mol)

CC(=O)OC(C=O)C[SiH3] → C[C@H]1O[C@@H]2O[SiH2]C[C@@H]2O1

Start (Å)
C -1.34 1.01 -0.85
C -0.42 0.89 0.36
C -1.17 0.31 1.55
O -0.92 -0.75 2.05
Si -1.72 -0.63 -1.71
O 0.67 0.05 0.00
C 1.71 0.06 0.87
C 2.72 -0.97 0.49
O 1.78 0.81 1.80
H -0.90 1.68 -1.58
H -2.28 1.47 -0.54
H -0.05 1.87 0.67
H -1.99 0.95 1.91
H -0.56 -1.10 -2.48
H -2.11 -1.65 -0.72
H -2.85 -0.40 -2.63
H 2.29 -1.96 0.67
H 3.61 -0.85 1.10
H 2.96 -0.89 -0.57

Saddle point (Å), 34.7 kcal/mol above the start
C -1.59 0.99 -0.56
C -0.48 1.32 0.42
C -0.55 0.25 1.55
O -1.37 -0.72 1.26
Si -1.47 -0.91 -0.62
O 0.78 1.03 -0.27
C 1.23 -0.10 0.23
C 2.45 -0.69 -0.36
O 0.91 -0.31 1.46
H -1.43 1.50 -1.51
H -2.55 1.29 -0.13
H -0.42 2.34 0.77
H -0.60 0.62 2.57
H 0.10 -1.18 -0.47
H -2.57 -1.87 -0.36
H -1.30 -1.16 -2.11
H 2.56 -1.72 -0.02
H 3.31 -0.11 -0.01
H 2.40 -0.65 -1.44

Product (Å), -28.2 kcal/mol from the start
C -1.81 0.92 -0.60
C -0.51 1.01 0.21
C -0.46 -0.10 1.28
O -1.28 -1.19 0.88
Si -2.15 -0.92 -0.50
O 0.61 0.70 -0.61
C 1.33 -0.38 -0.03
C 2.80 -0.14 -0.07
O 0.88 -0.46 1.31
H -1.67 1.35 -1.59
H -2.60 1.47 -0.09
H -0.36 1.99 0.66
H -0.75 0.21 2.28
H 1.05 -1.31 -0.55
H -3.56 -1.28 -0.29
H -1.61 -1.71 -1.63
H 3.33 -0.98 0.37
H 3.04 0.77 0.47
H 3.12 -0.03 -1.11

Bond lengths, start to saddle to product (Å; atoms in order): Si5–H14 1.47, 1.60, 3.22; C3–O9 3.00, 1.57, 1.39; O4–Si5 3.84, 1.89, 1.66; C7–H14 4.21, 1.71, 1.10